Calculated relative energies of isomers, kcal/mol (gas phase, electronic energies; best shapes found)

N[C@@H]1C[C@@H](Cl)CS1  0.0
N[C@@H]1CC[C@@H](Cl)S1  0.2 ± 0.5
NCCCC(=S)Cl  16.4 ± 0.5
N=CCCC(S)Cl  17.3 ± 0.5
NC1CC[CH-][S+]1Cl  23.3 ± 0.5

---

OC1=C(C=S)CC=N1  0.0
O=C1N=CCC12CS2  2.5 ± 0.6
O=C1N=CCC1C=S  3.8 ± 0.6
OC1=NC=CC1C=S  11.9 ± 0.6
O=C1C2C=CN1SC2  20.0 ± 0.6
S=C[C@@]12CC=N[C@@H]1O2  31.9 ± 0.6

---

O/C=C/CN[SiH3]  0.0
NCC([SiH3])C=O  1.2 ± 0.4
O[C@@H]1NC[C@@H]1[SiH3]  15.9 ± 0.4

---

C[C@@H]1C[C@H]([C@H](C)N=O)[C@@H](N)N1  0.0
C=C(/C(C)=N\O)C(N)NCC  2.2 ± 0.8
C=C([C@H](C)N=O)[C@@H](N)NCC  18.5 ± 0.8
CCN[C@@H]1N[C@@]1(C)[C@H](C)N=O  27.3 ± 0.8
CCN[C@@H]1N[C@]1(C)[C@H](C)N=O  27.8 ± 0.8

---

CC1=C[C@@H]2CN[C@H]1NO2  0.0
C[C@@H]1C=CCN[C@H]1N=O  6.0 ± 0.7
C/C=C\CC/N=C/N=O  22.5 ± 0.7
C[C@@H]1C=CC=[NH+][C@H]1N[O-]  23.0 ± 2.1

---

C=NC(C)=C=CF  0.0
CC1=C=C(F)CN1  4.4 ± 0.5
C/N=C(/C)C#CF  10.5 ± 0.5
C=C(C#CF)NC  15.2 ± 0.5

---

O[C@@H]1C[C@H](F)C=CO1  0.0
CC(F)/C=C\OC=O  2.3 ± 0.6
O=CCC(F)CC=O  4.0 ± 0.6
O=CCC(F)/C=C\O  11.2 ± 0.6
O=CCC(F)/C=C/O  12.3 ± 0.6

---

OC1=CC=C[SiH]1O  0.0
O=C1[C@@H]2C[C@@H]2[Si@H]1O  15.3 ± 0.5
O=C[C@@H]1C[C@@H]1[SiH]=O  29.6 ± 0.5
O=[SiH]C(=O)C1CC1  33.7 ± 0.5

---

C=C1C=PSCC1F  0.0
C=C(F)[C@@H]1C[C@H]1P=S  18.5 ± 0.6
FC1=C2CC2PSC1  29.8 ± 0.6

---

CC[C@@H]1C[C@H](CC)[C@H](O)C1  0.0
CC[C@@H](C)C[C@@H](C=O)CC  6.8 ± 0.4
CC/C(=C/O)CC(C)CC  13.7 ± 0.4
CC[C@@H]1[C@H](O)[C@@H]1[C@@H](C)CC  25.2 ± 0.4